Computed activation energies (gas phase, electronic energies; closed-shell steps only)

reaction, barrier (kJ/mol)
CC1(Cl)CCN1>>CC1=NCC1.Cl,84 ± 2
CC1(Cl)CCN1>>C=C1CCN1.Cl,106 ± 2
CC1(Cl)CCN1>>CC1=CCN1.Cl,122 ± 2
CC1(Cl)CCN1>>C=C(C)NCCl,264 ± 9
CC1(Cl)CCN1>>C=C.CC(=N)Cl,289 ± 9
CSCSSC>>CS.CSC=S,293 ± 2
CSCSSC>>C=S.CSSC,301 ± 9
CSCSSC>>C=S.CSCS,304 ± 2
CSCSSC>>CCSSSC,350 ± 2
CP(C)CSSCC#N>>CP(C)CS.N#CC=S,262 ± 3
CP(C)CSSCC#N>>CP(C)C=S.N#CCS,294 ± 3
CP(C)CSSCC#N>>CP(C)SCSCC#N,300 ± 3
CP(C)CSSCC#N>>CCP(C)SSCC#N,310 ± 3
CP(C)CSSCC#N>>CP(C)C1SSCC1=N,385 ± 3
C=CSSC#CCl>>S=C=C(Cl)CC=S,71 ± 2
C=CSSC#CCl>>C=C=S.S=C=CCl,171 ± 2
CCC(CC)C(C)SC>>CC=C(CC)CC.CS,282 ± 3
CCC(CC)C(C)SC>>C=CC(CC)CC.CS,283 ± 3
CCC(CC)C(C)SC>>CCC(CC)CCSC,394 ± 3
C/C=C/[C@]1(N)C[C@H]1OC>>CC=C=C(N)C(C)OC,235 ± 3
C/C=C/[C@]1(N)C[C@H]1OC>>C/C=C/C(N)=C(\C)OC,245 ± 3
C/C=C/[C@]1(N)C[C@H]1OC>>C/C=C/[C@]1([NH3+])[CH-][C@H]1OC,279 ± 3
FC(Cl)=C1NCN1>>C=[NH+]/C([NH-])=C(/F)Cl,183 ± 2
FC(Cl)=C1NCN1>>C=[NH+]/C([NH-])=C(\F)Cl,185 ± 2
CSCSSCCC(=O)O>>CSSCSCCC(=O)O,232 ± 3
CSCSSCCC(=O)O>>C=S.CSSCCC(=O)O,252 ± 9
CSCSSCCC(=O)O>>CSC=S.O=C(O)CCS,295 ± 3
CSCSSCCC(=O)O>>CSCS.O=C(O)CC=S,310 ± 3
CSCSSCCC(=O)O>>CSCSSCC=C(O)O,319 ± 3
CSCSSCCC(=O)O>>CCSSCSC.O=C=O,333 ± 3
CSCSSCCC(=O)O>>CSCSSCC=C=O.O,346 ± 3
CSCSSCCC(=O)O>>CSCSCSCC(=O)O,385 ± 3
CCSSC>>C=C.CSS,257 ± 2
CCSSC>>C=S.CCS,297 ± 2
CCSSC>>CC=S.CS,302 ± 2
CCSSC>>CCSCS,380 ± 8
CCSSC>>CSCSC,393 ± 2
CO/C(=C\S)C(N)(S)Cl>>CO/C(=C\S)C(N)=S.Cl,37 ± 3
CO/C(=C\S)C(N)(S)Cl>>CO/C(=C\S)C(=N)S.Cl,62 ± 3
CO/C(=C\S)C(N)(S)Cl>>CO/C(=C\S)C([NH3+])([S-])Cl,132 ± 3
CO/C(=C\S)C(N)(S)Cl>>CO/C(C=S)=C(\N)Cl.S,186 ± 3
CO/C(=C\S)C(N)(S)Cl>>CO[C@]1(CS)S[C@@]1(N)Cl,194 ± 3
CO/C(=C\S)C(N)(S)Cl>>CO/C(C=S)=C(/N)Cl.S,207 ± 3
CC1=NPNCC1=C=O>>CC1=C(C=O)CNP=N1,200 ± 3
CC1=NPNCC1=C=O>>O=CC1=C2CN2PNC1,277 ± 9
CC1=NPNCC1=C=O>>C=NPNC(C)=C=C=O,316 ± 3
C=NC1(C)N=C(CC)OP1>>C=N.CCc1nc(C)po1,172 ± 3
C=NC1(C)N=C(CC)OP1>>C#N.CCC1N=C(C)PO1,213 ± 3
C=NC1(C)N=C(CC)OP1>>CCC1=NC2(C)N(C)P2O1,220 ± 9
C=NC1(C)N=C(CC)OP1>>C=NC1(C)[NH+]=C(CC)O[P-]1,248 ± 3
C=NC1(C)N=C(CC)OP1>>C=NC(C)(/N=C/CC)P=O,295 ± 3